Calculated start, saddle point and product (gas phase, no zero-point energy; from a machine-learned potential, ±0.6 kcal/mol)

CCC(CC)C(C)(F)S → CCC(CC)C(C)=S.F (loss of hydrogen fluoride)

24
reactant, positions in Å
C 0.05 1.15 1.80
C -0.89 0.11 1.19
C -0.57 -0.36 -0.24
C -0.09 0.78 -1.15
C -1.16 1.83 -1.36
C 0.35 -1.59 -0.25
C 1.71 -1.41 0.39
F -0.30 -2.59 0.48
S 0.50 -2.19 -1.97
H 1.10 0.83 1.79
H 0.00 2.10 1.27
H -0.22 1.33 2.84
H -0.94 -0.77 1.84
H -1.89 0.53 1.19
H -1.51 -0.74 -0.66
H 0.21 0.38 -2.12
H 0.81 1.23 -0.72
H -0.80 2.64 -1.99
H -1.49 2.27 -0.42
H -2.04 1.39 -1.84
H 2.25 -0.59 -0.07
H 2.30 -2.32 0.27
H 1.59 -1.22 1.46
H 1.18 -3.29 -1.63

24
transition state, 42 kcal/mol above the reactant
C 0.05 1.08 1.80
C -0.81 0.01 1.14
C -0.46 -0.36 -0.32
C -0.08 0.86 -1.18
C -1.24 1.83 -1.33
C 0.61 -1.40 -0.47
C 1.85 -1.33 0.36
F -0.18 -2.82 0.30
S 0.71 -2.23 -2.01
H 1.11 0.84 1.80
H -0.07 2.05 1.31
H -0.26 1.21 2.84
H -0.79 -0.91 1.73
H -1.84 0.34 1.15
H -1.35 -0.80 -0.78
H 0.22 0.50 -2.17
H 0.78 1.37 -0.75
H -0.96 2.68 -1.96
H -1.57 2.23 -0.37
H -2.10 1.34 -1.80
H 2.41 -0.46 0.01
H 2.45 -2.22 0.21
H 1.62 -1.19 1.41
H 0.04 -3.10 -0.83

24
product, 6 kcal/mol relative to the reactant
C 0.01 0.94 1.77
C -0.82 -0.03 0.95
C -0.40 -0.27 -0.52
C 0.00 1.01 -1.26
C -1.15 2.01 -1.35
C 0.70 -1.30 -0.68
C 1.94 -1.16 0.14
F -0.61 -3.58 1.22
S 0.54 -2.52 -1.76
H 1.04 0.62 1.90
H 0.03 1.94 1.32
H -0.42 1.04 2.77
H -0.87 -1.00 1.46
H -1.84 0.34 0.92
H -1.26 -0.68 -1.04
H 0.32 0.74 -2.27
H 0.86 1.48 -0.78
H -0.86 2.87 -1.94
H -1.46 2.36 -0.37
H -2.02 1.55 -1.83
H 2.30 -0.13 0.13
H 2.72 -1.83 -0.21
H 1.70 -1.41 1.18
H -0.35 -3.46 0.34

Bond lengths, start to saddle to product (Å; atoms in order): C6–F8 1.40, 1.80, 3.24; S9–H24 1.34, 1.61, 2.47; F8–H24 2.67, 1.18, 0.92


OC[N+]#CCC1=CC1 → C=[O+]CC(=C)CC#N

16
reactant, positions in Å
C 0.67 0.28 -2.13
C -0.52 0.29 -1.62
C -0.48 0.45 -3.10
C -1.42 0.20 -0.44
C -0.65 0.06 0.79
N -0.02 -0.04 1.74
H 1.74 0.21 -2.03
H -0.66 1.43 -3.53
H -0.75 -0.38 -3.73
H -2.09 -0.66 -0.51
H -2.04 1.09 -0.34
C 0.77 -0.31 2.98
O 1.46 -1.47 2.84
H 1.37 0.59 3.12
H 0.02 -0.41 3.75
H 2.34 -1.31 2.48

16
transition state, 28 kcal/mol above the reactant
C 0.76 0.38 -1.02
C -0.58 0.47 -0.91
C -0.12 -0.07 -2.19
C -1.70 0.76 -0.00
C -1.18 1.00 1.34
N -0.65 1.11 2.36
H 1.62 1.02 -0.90
H -0.21 0.61 -3.03
H -0.22 -1.12 -2.42
H -2.43 -0.05 -0.01
H -2.22 1.64 -0.40
C 1.47 -1.29 1.92
O 1.03 -1.58 0.82
H 1.79 -0.27 2.17
H 1.54 -2.06 2.69
H 0.86 -0.53 -0.16

16
product, -27 kcal/mol relative to the reactant
C 0.88 0.56 -0.46
C -0.47 0.09 -0.87
C -0.65 -0.40 -2.10
C -1.62 0.21 0.11
C -1.16 -0.23 1.43
N -0.59 -0.55 2.38
H 1.56 0.67 -1.30
H 0.17 -0.45 -2.81
H -1.61 -0.75 -2.44
H -2.47 -0.40 -0.21
H -1.96 1.24 0.19
C 1.68 -0.34 1.60
O 1.52 -0.52 0.37
H 1.54 0.63 2.06
H 2.05 -1.19 2.16
H 0.87 1.46 0.16

Bond lengths, start to saddle to product (Å; atoms in order): C1–C3 1.52, 1.53, 2.44; N6–C12 1.50, 3.23, 2.41; O13–H16 0.96, 1.44, 2.09; C1–O13 5.33, 2.69, 1.51; C1–H16 5.16, 1.25, 1.09


CC[C@]1(C#CS)CNC[C@H]1C → CC[C@]1(C=C=S)CNC[C@H]1C

26
reactant, positions in Å
C 0.66 -1.87 2.00
C 0.04 -1.66 0.63
C -0.08 -0.19 0.22
C 1.25 0.43 0.15
C 2.34 0.95 0.09
S 3.91 1.56 -0.04
C -0.98 0.61 1.17
N -1.39 1.78 0.38
C -1.25 1.46 -1.05
C -0.84 -0.01 -1.11
C -0.08 -0.38 -2.37
H 0.75 -2.93 2.23
H 1.66 -1.43 2.04
H 0.06 -1.41 2.78
H 0.63 -2.19 -0.13
H -0.96 -2.09 0.61
H 3.61 2.82 0.31
H -1.83 -0.03 1.45
H -0.46 0.92 2.07
H -2.33 2.07 0.61
H -0.47 2.08 -1.50
H -2.18 1.65 -1.60
H -1.74 -0.63 -1.03
H 0.84 0.20 -2.44
H -0.67 -0.18 -3.26
H 0.18 -1.44 -2.38

26
transition state, 44 kcal/mol above the reactant
C 0.60 -1.94 2.01
C -0.01 -1.70 0.64
C -0.01 -0.23 0.21
C 1.35 0.30 0.13
C 2.37 1.01 0.10
S 3.82 1.91 0.02
C -0.82 0.68 1.14
N -0.98 1.90 0.35
C -1.07 1.52 -1.07
C -0.77 0.02 -1.12
C -0.05 -0.42 -2.38
H 0.60 -3.00 2.25
H 1.63 -1.58 2.05
H 0.04 -1.42 2.79
H 0.52 -2.28 -0.11
H -1.05 -2.04 0.62
H 2.06 2.11 0.37
H -1.77 0.17 1.37
H -0.31 0.89 2.08
H -1.77 2.45 0.65
H -0.31 2.08 -1.64
H -2.04 1.74 -1.51
H -1.71 -0.53 -1.03
H 0.91 0.09 -2.47
H -0.64 -0.19 -3.26
H 0.14 -1.50 -2.37

26
product, -13 kcal/mol relative to the reactant
C 0.88 -1.70 1.98
C 0.34 -1.48 0.57
C 0.03 -0.03 0.24
C 1.28 0.84 0.23
C 2.49 0.40 -0.02
S 3.91 -0.17 -0.30
C -0.98 0.61 1.19
N -1.41 1.80 0.46
C -1.37 1.50 -0.98
C -0.74 0.11 -1.10
C 0.07 -0.10 -2.36
H 1.10 -2.76 2.15
H 1.80 -1.14 2.14
H 0.16 -1.39 2.73
H 1.05 -1.88 -0.16
H -0.58 -2.06 0.45
H 1.15 1.91 0.39
H -1.79 -0.11 1.37
H -0.54 0.89 2.15
H -2.32 2.12 0.76
H -0.75 2.25 -1.50
H -2.36 1.53 -1.44
H -1.54 -0.63 -1.05
H 0.86 0.64 -2.44
H -0.57 -0.01 -3.24
H 0.53 -1.09 -2.38

Changing bonds at start, saddle and product (Å; atoms numbered as listed): S6–H17 1.34, 1.80, 3.53; C4–H17 3.37, 1.95, 1.09